Calculated relative energies of isomers, eV (electronic energies, gas phase; best shapes found; machine-learned potential, ±0.03 eV)

O=C1CCC12CCC2  0.00
O=CCCC1=CCC1  0.25
OC1=CCC12CCC2  0.65

---

C=CC(=N)C(N)CC=N  0.00
C=C=C1NNCCC1N  1.32
C=C=C(NN=C)C(C)N  1.76
CC#CNNCCC=N  2.17